Calculated barriers (gas phase, electronic energies; from a machine-learned potential, ±2 kcal/mol)

reaction, barrier (kcal/mol)
CNC1=C=NC(=S)P1 >> C/N=C1/C=NC(=S)P1  17.6
CNC1=C=NC(=S)P1 >> CNC(C#N)=[PH]=C=S  19.4
CNC1=C=NC(=S)P1 >> CNC1C#[N+]C([S-])=P1  30.4
CNC1=C=NC(=S)P1 >> CNC1=C=NC(S)=P1  39.6
CNC1=C=NC(=S)P1 >> CNC1=PC1N=C=S  40.8